Calculated reaction path (gas phase, electronic energies; from a machine-learned potential, ±3 kJ/mol)

CC(C)C(C)C(=O)C(N)=O → CC(C)[C@@H](C)[C@@]1(O)NC1=O

Start (Å)
C 2.034 1.359 -0.896
C 1.293 0.157 -0.327
C 0.867 -0.788 -1.445
C 0.128 0.627 0.579
C -0.892 1.527 -0.115
C -0.463 -0.564 1.299
O 0.034 -0.997 2.319
C -1.705 -1.294 0.743
N -2.221 -2.163 1.634
O -2.142 -1.095 -0.373
H 2.321 2.060 -0.111
H 2.941 1.034 -1.408
H 1.420 1.892 -1.623
H 1.980 -0.383 0.331
H 1.735 -1.054 -2.047
H 0.429 -1.710 -1.065
H 0.131 -0.324 -2.100
H 0.593 1.195 1.389
H -1.268 1.090 -1.035
H -0.435 2.489 -0.335
H -1.748 1.712 0.532
H -1.714 -2.342 2.482
H -2.975 -2.758 1.349

Saddle point (Å), 210 kJ/mol above the start
C 1.898 1.506 -0.645
C 1.262 0.169 -0.286
C 0.959 -0.642 -1.540
C 0.010 0.388 0.612
C -1.083 1.234 -0.027
C -0.491 -0.952 1.026
O 0.281 -1.580 1.877
C -1.747 -1.542 0.501
N -2.327 -1.360 1.681
O -2.067 -1.821 -0.643
H 2.073 2.120 0.239
H 2.856 1.339 -1.137
H 1.269 2.069 -1.333
H 1.975 -0.391 0.323
H 1.877 -0.800 -2.104
H 0.523 -1.615 -1.313
H 0.254 -0.121 -2.187
H 0.363 0.874 1.527
H -1.450 0.782 -0.946
H -0.705 2.227 -0.248
H -1.923 1.336 0.658
H -0.143 -2.416 2.115
H -3.318 -1.131 1.629

Product (Å), 167 kJ/mol from the start
C 1.830 1.555 -0.474
C 1.183 0.196 -0.235
C 0.949 -0.530 -1.555
C -0.103 0.329 0.607
C -1.204 1.130 -0.079
C -0.584 -1.042 1.030
O 0.383 -1.676 1.784
C -1.656 -1.735 0.284
N -1.993 -1.251 1.512
O -2.107 -2.270 -0.687
H 1.956 2.107 0.457
H 2.814 1.428 -0.926
H 1.237 2.166 -1.154
H 1.872 -0.401 0.364
H 1.893 -0.652 -2.085
H 0.515 -1.518 -1.410
H 0.280 0.035 -2.205
H 0.174 0.839 1.535
H -1.587 0.622 -0.962
H -0.826 2.102 -0.388
H -2.040 1.314 0.594
H 0.045 -2.535 2.051
H -2.686 -0.542 1.717

Changing bonds at start, saddle and product (Å; atoms numbered as listed): N9–H22 1.00, 2.46, 2.47; C6–N9 2.40, 1.99, 1.50; O7–H22 2.21, 0.97, 0.96